Computed reactions, easiest found (gas phase, no zero-point energy; reactants and products apart; closed-shell steps only)

From C=P(C)(C)C.ClCc1ccncc1

| product | barrier (kcal/mol) | reaction energy (kcal/mol) | kind |
|---|---|---|---|
| CP1(C)(C)CC2C=C(CCl)C=CN21 | 14.5 ± 0.9 | -0.1 ± 1.0 | cycloaddition |


From FC(F)(F)OCCl.O=[N+]([O-])O

| product | barrier (kcal/mol) | reaction energy (kcal/mol) | kind |
|---|---|---|---|
| ON(O)OC(Cl)OC(F)(F)F | 63.7 ± 2.2 | 3.1 ± 0.8 | addition |
| O.O=[N+]([O-])C(Cl)OC(F)(F)F | 71.0 ± 2.2 | -20.2 ± 0.8 |  |
| O=NO.[O-][Cl+]COC(F)(F)F | 81.8 ± 0.8 | 60.9 ± 0.8 | substitution at oxygen |


From C=[N+](C)[O-].ClCCc1ccccc1

| product | barrier (kcal/mol) | reaction energy (kcal/mol) | kind |
|---|---|---|---|
| CN1C[C@@H]2C(CCCl)=CC=C[C@@H]2O1 | 29.1 ± 1.0 | 3.2 ± 0.9 | [3+2] cycloaddition |
| CN(CCl)OCCc1ccccc1 | 31.7 ± 0.9 | -14.6 ± 0.9 |  |


From C=[N+](C)[O-].ClCCl

| product | barrier (kcal/mol) | reaction energy (kcal/mol) | kind |
|---|---|---|---|
| CN(O)CC(Cl)Cl | 38.5 ± 0.5 | -21.6 ± 0.5 | addition |
| CN(CCl)OCCl | 51.6 ± 0.5 | -20.8 ± 0.5 |  |


From C=[N+](C)[O-].ClCOc1ccccc1

| product | barrier (kcal/mol) | reaction energy (kcal/mol) | kind |
|---|---|---|---|
| CN1C[C@@H]2C(OCCl)=CC=C[C@@H]2O1 | 24.6 ± 1.0 | 1.2 ± 0.9 | cycloaddition |
| CN1C[C@@H]2C=CC=C[C@]2(OCCl)O1 | 26.8 ± 1.0 | -4.1 ± 1.0 | cycloaddition |


From C=[N+](C)[O-].NCCCl

| product | barrier (kcal/mol) | reaction energy (kcal/mol) | kind |
|---|---|---|---|
| CN(O)CNCCCl | 22.7 ± 0.6 | -16.5 ± 0.6 | addition |
| NCCCl.[CH]N(C)O | 29.3 ± 0.6 | 28.9 ± 0.6 |  |
| CN(CCl)OCCN | 37.9 ± 0.6 | -13.0 ± 0.6 |  |
| CN(O)CC(Cl)CN | 43.5 ± 0.6 | -22.1 ± 0.6 | addition |
| CN(O)CC(N)CCl | 45.5 ± 0.6 | -22.1 ± 0.6 | addition |
| C=[N+](C)[O-].CC=N.Cl | 52.1 ± 0.6 | 11.5 ± 0.6 | loss of hydrogen chloride |
| C=[NH+][O-].CNCCCl | 73.7 ± 0.7 | 6.5 ± 0.6 |  |